Calculated relative energies of isomers, kcal/mol (gas phase, electronic energies; best shapes found; ±0.6 kcal/mol)

isomer,energy
C=C1SC(N)C(=O)C1(Cl)Cl,0.0
N=CC1OCC(=S)C1(Cl)Cl,16.6
N/C=C1/OCC(=S)C1(Cl)Cl,17.5
NC#CC(Cl)(Cl)C(=S)CO,45.6
N=C[C@]12OC[C@@]1(S)C2(Cl)Cl,47.6

isomer,energy
C=C[C@H]1OCC[C@@H]1C(=O)C(N)=O,0.0
C=C/C=C(/CCO)C(=O)C(N)=O,8.2
C=C/C=C(/CCO)C(=O)C(=N)O,20.3
C=C=C/C(CCO)=C(\O)C(N)=O,22.8
[NH2+]=C1OCC=CC(CCO)=C1[O-],26.6

isomer,energy
C[C@H]1C(=O)C=C(N)[C@H]1C,0.0
CC1=C(N)CC(=O)C1C,6.7
C[C@H]1C(=O)CC(=N)[C@H]1C,8.5
CC1=C(O)C=C(N)C1C,17.6
CC1=C(N)C=C(O)C1C,18.2
CCC(C)C(=O)C=C=N,29.1
C[C@H]1C(O)=C=C(N)[C@H]1C,49.7

isomer,energy
C=C/C=C\C(=O)ON=O,0.0
C=C/C=C\C(=O)[N+](=O)[O-],11.9
C=CC(C=C=O)ON=O,20.0

isomer,energy
O=C1B(O)OCCC=C1C(F)F,0.0
C=C/C=C(\C(=O)B(O)O)C(F)F,4.2
O=C=C(/C=C\CB(O)O)C(F)F,6.4
O=C(B(O)O)C1(C(F)F)C=CC1,14.1
C=C=C/C(=C(\O)B(O)O)C(F)F,16.6
C=CCC1(C(F)F)OB(O)C1=O,24.5

isomer,energy
C=C1C=NC(C)S1,0.0
C=C/C=N\C(C)=S,16.2
C=C/C=N/SC=C,30.1
C#C/C=N/C(C)S,42.0
C=C=CN1SC1C,55.6
C=C=C/[N+]([S-])=C\C,57.6
C=C=C[N-]/[S+]=C/C,66.7